Computed reactions, easiest found (electronic energies, gas phase; reactants and products apart; closed-shell steps only)

# C=C[C@H]1CCC(=O)[C@@H]1C
* C/C=C1\CCC=CCO1, reaction energy 23.7 ± 0.4 kcal/mol, activation energy 57.3 ± 0.4 kcal/mol  ([3,3] sigmatropic shift)
* C=C[C@H]1CC=C(O)[C@@H]1C, reaction energy 12.9 ± 0.4 kcal/mol, activation energy 78.3 ± 0.4 kcal/mol  ([1,3] hydrogen shift)
* C=CC1CCC(O)=C1C, reaction energy 10.4 ± 0.4 kcal/mol, activation energy 79.9 ± 0.4 kcal/mol  ([1,3] hydrogen shift)
* C=C=CCC/C(O)=C\C, reaction energy 41.9 ± 0.4 kcal/mol, activation energy 83.4 ± 0.4 kcal/mol
* C=CC(C=C)CCC=O, reaction energy 27.2 ± 0.4 kcal/mol, activation energy 85.2 ± 0.4 kcal/mol
* C=CC(C=C)C(C)C=O, reaction energy 26.6 ± 0.4 kcal/mol, activation energy 93.0 ± 0.5 kcal/mol
* O=C1CC[C@@H]2CCC[C@@H]12, reaction energy -5.9 ± 0.4 kcal/mol, activation energy 108.2 ± 0.4 kcal/mol

---

# CC=C=O.c1cc[nH]c1
* C/C=C1\O[C@H]2C=C[C@@H]1N2, reaction energy 8.7 ± 0.6 kcal/mol, activation energy 21.2 ± 0.6 kcal/mol  ([4+2] cycloaddition)
* C[C@H]1C(=O)[C@@H]2C=C[C@H]1N2, reaction energy -8.8 ± 0.6 kcal/mol, activation energy 34.0 ± 0.7 kcal/mol  ([4+2] cycloaddition)
* C/C=C(\O)C1C=CN=C1, reaction energy -1.6 ± 0.6 kcal/mol, activation energy 42.4 ± 0.6 kcal/mol  (addition)
* C=CC(=O)C1CC=CN1, reaction energy -4.4 ± 0.6 kcal/mol, activation energy 42.9 ± 0.6 kcal/mol  (addition)
* C/C=C(/O)C1C=CN=C1, reaction energy 0.3 ± 0.6 kcal/mol, activation energy 45.8 ± 0.6 kcal/mol  (addition)
* CC#COC1CC=CN1, reaction energy 31.3 ± 0.6 kcal/mol, activation energy 49.9 ± 0.7 kcal/mol  (addition)

---

# CC(=C=O)C(=O)O.[SiH4]
* CC([SiH3])(C=O)C(=O)O, reaction energy -24.1 ± 0.6 kcal/mol, activation energy 29.5 ± 0.6 kcal/mol  (addition)
* C/C(=C/O[SiH3])C(=O)O, reaction energy -38.5 ± 0.6 kcal/mol, activation energy 33.2 ± 0.6 kcal/mol  (addition)
* CC(C(=O)[SiH3])=C(O)O, reaction energy -3.1 ± 0.6 kcal/mol, activation energy 34.5 ± 0.6 kcal/mol  (addition)
* CC(=C=O)C(O)O[SiH3], reaction energy -18.9 ± 0.6 kcal/mol, activation energy 42.2 ± 0.6 kcal/mol  (addition)
* CC(=C=O)C(=O)O[SiH3].[H][H], reaction energy -15.8 ± 0.6 kcal/mol, activation energy 45.7 ± 0.6 kcal/mol

---

# O=C1[SiH2]C[C@H]2N[C@H]12
* [O-]C1=C[NH+]=CC[SiH2]1, reaction energy -40.9 ± 0.5 kcal/mol, activation energy 18.3 ± 0.5 kcal/mol  (ring opening)

---

# C/N=N/C(OC)=C(/CO)OC
* COC1=NN(C)C1(CO)OC, reaction energy -1.9 ± 0.8 kcal/mol, activation energy 40.0 ± 0.8 kcal/mol  (ring closure (ring of 4))
* C=NN/C(OC)=C(/CO)OC, reaction energy -0.4 ± 0.8 kcal/mol, activation energy 67.5 ± 0.8 kcal/mol  ([1,3] hydrogen shift)
* COC1=NN(C)COC1CO, reaction energy -29.7 ± 0.8 kcal/mol, activation energy 71.8 ± 2.1 kcal/mol
* C/N=N/C(=C\OC)OC.C=O, reaction energy 21.5 ± 0.8 kcal/mol, activation energy 104.8 ± 0.8 kcal/mol  (loss of formaldehyde)

---

# CC(=C=O)c1ccc(C(F)(F)F)cc1.CO
* CO/C(O)=C(\C)c1ccc(C(F)(F)F)cc1, reaction energy -14.3 ± 1.1 kcal/mol, activation energy 27.6 ± 1.1 kcal/mol  (addition)
* COC1(C(F)(F)F)C=CC(C(C)=C=O)=CC1, reaction energy 16.4 ± 1.1 kcal/mol, activation energy 71.5 ± 1.1 kcal/mol  (addition)

---

# C1=CCC=C1.C=CCC=C=O
* O=C=CC[C@H]1C[C@H]2C=C[C@@H]1C2, reaction energy -28.5 ± 0.4 kcal/mol, activation energy 18.5 ± 0.5 kcal/mol  ([4+2] cycloaddition)
* C=CC[C@H]1C(=O)[C@@H]2CC=C[C@H]12, reaction energy -25.8 ± 0.5 kcal/mol, activation energy 19.2 ± 0.5 kcal/mol  ([2+2] cycloaddition)
* C=CC/C=C(\O)C1C=CC=C1, reaction energy -19.0 ± 0.4 kcal/mol, activation energy 30.6 ± 0.5 kcal/mol  (addition)
* C=CCC(=C=O)C1C=CCC1, reaction energy -19.1 ± 0.4 kcal/mol, activation energy 41.0 ± 0.4 kcal/mol  (addition)
* C=CCC(C=O)C1C=CC=C1, reaction energy -23.2 ± 0.4 kcal/mol, activation energy 48.0 ± 0.5 kcal/mol  (addition)

---

# C=C(F)N=C=O.O=C1NNN1
* C=C(F)/N=C(/O)OC1=NNN1, reaction energy 18.8 ± 0.8 kcal/mol, activation energy 32.1 ± 0.8 kcal/mol  (addition)
* O=C1N=C(F)CC2(NNN2)O1, reaction energy -9.5 ± 0.8 kcal/mol, activation energy 33.8 ± 0.8 kcal/mol  ([4+2] cycloaddition)
* C=C(N=C=O)N1NC(=O)N1.F, reaction energy -9.6 ± 0.8 kcal/mol, activation energy 38.2 ± 0.8 kcal/mol
* C=C(F)/N=C(/O)N1NC(=O)N1, reaction energy -3.2 ± 0.8 kcal/mol, activation energy 39.5 ± 0.8 kcal/mol  (addition)
* O=C1N=C(F)COC12NNN2, reaction energy 6.0 ± 0.8 kcal/mol, activation energy 60.9 ± 0.8 kcal/mol  ([4+2] cycloaddition)

---

# C=C(F)C=N.N#C[C@H]1C[C@@H]1F
* C[C@@](F)(C=N)[C@H]1[C@H](F)[C@H]1C#N, reaction energy -24.4 ± 0.8 kcal/mol, activation energy 68.7 ± 2.2 kcal/mol  (addition)

---

# Cc1ccc(CC(=C=O)S(C)(=O)=O)cc1
* C=S(=O)(O)C(=C=O)Cc1ccc(C)cc1, reaction energy 49.4 ± 1.1 kcal/mol, activation energy 64.9 ± 1.1 kcal/mol  ([1,3] hydrogen shift)

---

# CC/N=C/C(=O)OC#CF
* CCN=C=C(O)OC#CF, reaction energy 40.7 ± 0.7 kcal/mol, activation energy 78.4 ± 0.7 kcal/mol  ([1,3] hydrogen shift)

---

# CC(=C=O)[Si](C)(C)C.FB(F)F
* C/C(=C(\F)OB(F)F)[Si](C)(C)C, reaction energy 3.9 ± 0.8 kcal/mol, activation energy 23.7 ± 0.8 kcal/mol
* CC(=C=O)[Si](C)(C)CB(F)F.F, reaction energy 26.4 ± 0.8 kcal/mol, activation energy 55.3 ± 0.8 kcal/mol